Calculated reaction path (electronic energies, gas phase; from a machine-learned potential, ±0.5 kcal/mol)

CCN=C=CNC → C=C.CNCC#N (loss of ethylene)

Reactant (Å):
C 1.17 -0.28 1.83
C 0.78 -1.61 1.22
N 0.41 -1.58 -0.20
C 0.41 -0.52 -0.83
C 0.42 0.58 -1.56
N -0.67 1.49 -1.65
C -1.88 1.04 -1.00
H 0.35 0.44 1.78
H 1.43 -0.42 2.88
H 2.03 0.15 1.32
H -0.08 -2.04 1.74
H 1.59 -2.33 1.31
H 1.32 0.86 -2.07
H -0.84 1.72 -2.62
H -2.67 1.77 -1.17
H -1.70 0.98 0.08
H -2.23 0.06 -1.34

Transition state (Å), 36.8 kcal/mol above it:
C 0.93 -0.13 1.61
C 0.56 -1.48 1.53
N 0.23 -1.98 -0.49
C 0.37 -0.94 -1.05
C 0.65 0.43 -1.09
N -0.35 1.40 -1.28
C -1.70 0.97 -0.95
H 0.22 0.55 2.07
H 1.96 0.08 1.87
H 0.90 0.31 0.40
H -0.44 -1.79 1.76
H 1.32 -2.26 1.58
H 1.62 0.70 -1.49
H -0.29 1.83 -2.19
H -2.39 1.79 -1.14
H -1.75 0.72 0.10
H -2.02 0.10 -1.53

Product (Å), at -8.2 kcal/mol:
C 0.72 -0.28 2.62
C 0.35 -1.35 1.92
N 0.29 -2.12 -1.56
C 0.55 -1.00 -1.44
C 0.81 0.45 -1.30
N -0.30 1.30 -1.71
C -1.51 1.06 -0.93
H -0.01 0.40 3.03
H 1.76 -0.07 2.83
H 1.04 0.64 -0.25
H -0.69 -1.57 1.71
H 1.08 -2.04 1.51
H 1.69 0.70 -1.88
H -0.48 1.16 -2.69
H -2.29 1.72 -1.29
H -1.31 1.31 0.11
H -1.86 0.02 -0.97

Bond lengths, start to saddle to product (Å; atoms in order): C1–H10 1.09, 1.28, 3.04; C2–N3 1.47, 2.10, 3.56; C5–H10 3.32, 1.51, 1.09